Isomers, calculated energies in kJ/mol (electronic energies, gas phase; best shapes found; ±2 kJ/mol)

CSCN(C)C(C)=O < COC1(C)CSCN1 < CO/C(C)=N/CSC
0, 66, 74

---

CC(C#N)=C(F)F < C/C(F)=C(/F)C#N < N=C1CC(F)=C1F < [C-]#[N+]/C(F)=C(\C)F < C=C(F)C(F)=C=N < C/C(F)=C1N=C\1F
0, 28, 119, 120, 150, 235

---

COC(=O)SCN(C)N < COC(N)(OC)N1CS1 < COC1(OC)SN1CN < COC1(OC)SCN1N < COC(OC)=[N+](N)C[S-]
0, 83, 97, 105, 186

---

CC1CC(=O)/C1=C/F < CC(C=C=O)/C=C\F < CC1C=C(O)/C1=C/F < C/C=C/C(O)=C=CF < C[C@H]1[C@@H]2C(=O)[C@]12CF < CC1=CC(O)=C1CF
0, 15, 63, 88, 101, 192